Isomers by computed energy, kcal/mol (electronic energies, gas phase; best shapes found; from a machine-learned potential, ±0.7 kcal/mol)

| isomer | energy |
|---|---|
| CCOCC(O)N=C=S | 0.0 |
| CCO[C@H]1C(=S)N[C@H]1O | 7.4 |
| CCOC(C=O)C(=N)S | 9.3 |
| CCO/C=C(S)\N=C\O | 11.4 |
| CCO[C@H]1C(S)=N[C@H]1O | 21.9 |

---

| isomer | energy |
|---|---|
| O/C1=C/OCC=C=C(Br)C1 | 0.0 |
| O/C1=C\OCC=C=C(Br)C1 | 9.7 |
| C=C(O)[C@H]1OC[C@H]1C#CBr | 14.9 |
| O=C1C[C@@H]1[C@H](C#CBr)CO | 20.8 |